Lowest calculated barriers found (gas phase, no zero-point energy; reactants and products apart; closed-shell steps only; machine-learned potential)

**B[C@]1(C)N=CC[C@@H]1C**
1. C[C@H]1CCN2B[C@@]12C; activation energy 51 ± 2 kJ/mol   ΔE = -24 ± 2 kJ/mol
2. [BH3-]CC1=[N+]=CCC1C; activation energy 93 ± 2 kJ/mol   ΔE = +68 ± 2 kJ/mol
3. [BH3-][N+]1=C(C)C(C)C=C1; activation energy 194 ± 2 kJ/mol   ΔE = -49 ± 2 kJ/mol
4. C[C@H]1CC=[NH+][C@@]12[BH2-]C2; activation energy 267 ± 2 kJ/mol   ΔE = +80 ± 2 kJ/mol
5. BC1=NC=CC1C.C; activation energy 303 ± 2 kJ/mol   ΔE = +59 ± 2 kJ/mol

---

**C#COC(C)Cl.CC(C)C(=N)Cl**
1. C=C(NC(Cl)=C(C)C)OC(C)Cl; activation energy 153 ± 4 kJ/mol   ΔE = -177 ± 4 kJ/mol
2. C=C(/N=C(\Cl)C(C)C)OC(C)Cl; activation energy 248 ± 4 kJ/mol   ΔE = -194 ± 4 kJ/mol

---

**CC(CO)C(C)(C)ON**
1. C=C(C)C(C)CO.NO; activation energy 252 ± 3 kJ/mol   ΔE = +77 ± 3 kJ/mol
2. CC(CO)C(C)(C)[NH2+][O-]; activation energy 262 ± 9 kJ/mol   ΔE = +51 ± 3 kJ/mol
3. CC(=O)C(C)(C)CO.N; activation energy 286 ± 9 kJ/mol   ΔE = -158 ± 3 kJ/mol
4. C=C(C)C(C)(C)ON.O; activation energy 300 ± 3 kJ/mol   ΔE = +46 ± 3 kJ/mol
5. C=O.CCC(C)(C)ON; activation energy 300 ± 3 kJ/mol   ΔE = +78 ± 3 kJ/mol
6. CC(=O)CC(C)CO.N; activation energy 306 ± 9 kJ/mol   ΔE = -152 ± 3 kJ/mol
7. C=CCO.CC(C)=O.N; activation energy 313 ± 9 kJ/mol   ΔE = -41 ± 3 kJ/mol